Isomers by computed energy, kcal/mol (gas phase, electronic energies; best shapes found; from a machine-learned potential)

isomer,energy
C[C@@H]1CCC[C@H](N)C1,0.0
C[C@@H]1CC[C@H](CN)C1,8.0 ± 0.6
CC(C)CCCC=N,17.3 ± 0.6
CCCC(C)CC=N,18.1 ± 0.6
C[C@H]1[CH-][C@@H]([NH3+])CCC1,74.1 ± 0.6
C[C@@H]1CC[CH-][C@H]([NH3+])C1,74.9 ± 0.6

---

isomer,energy
CC(=O)C(O)c1ccncc1,0.0
O=C1C[C@@H]2C=NCC=C2[C@@H]1O,20.8 ± 0.8
CC(=O)C1(C=O)C=CN=CC1,26.4 ± 0.8
CC(=O)[C@@H]1O[C@]12C=CN=CC2,44.2 ± 0.8

---

isomer,energy
CC(=O)CC(=O)OCCCO,0.0
CC(=O)CC(=O)C(O)CCO,6.5 ± 0.5
C/C(O)=C\C(=O)C(O)CCO,13.5 ± 0.5
CC(=O)C/C(O)=C(\O)CCO,14.2 ± 0.5
C=C(O)CC(=O)C(O)CCO,17.7 ± 0.5
C=C1C[C@@](O)([C@@H](O)CCO)O1,33.7 ± 0.5

---

isomer,energy
CC(=O)NC(O)C(=O)CC(N)=O,0.0
CC1=N[C@@H](O)[C@](O)(CC(N)=O)O1,4.4 ± 0.8
C=C1N[C@@H](O)[C@](O)(CC(N)=O)O1,16.9 ± 0.8

---

isomer,energy
C[C@@H]1CCS[C@H]1C,0.0
C[C@H]1[C@H](C)S[C@@H]1C,12.6 ± 0.5
C=C[C@@H](C)[C@H](C)S,20.0 ± 0.5

---

isomer,energy
CC(=O)OC(O)C(C)=O,0.0
C=C1O[C@@](C)(O)O[C@@H]1O,16.5 ± 0.4
C=C1O[C@@H](O)[C@@](C)(O)O1,18.8 ± 0.4
CC1=C(O)OC(C)(O)O1,20.2 ± 0.4

---

isomer,energy
CSSC(O)C(C)(C)CS,0.0
CSSC(O)CC(C)(C)S,1.1 ± 0.7
CC[C@@](C)(S)[C@H](O)SSC,1.8 ± 0.7

---

isomer,energy
CC(=C=S)[C@@H](C)[C@@H](C)F,0.0
CC(=C=S)C(F)C(C)C,0.4 ± 0.6
C[C@H]([C@@H]1CC1=S)[C@@H](C)F,14.9 ± 0.6

---

isomer,energy
C=C/C(CC)=C(\Br)SN,0.0
CCC1=CCC1(Br)SN,5.3 ± 0.6
C=CC(CC)C(Br)=S=N,23.3 ± 0.6

---

isomer,energy
CC(CN)/C(F)=N/CN,0.0
C/C(CN)=C(\F)NCN,8.5 ± 0.6
C[C@@H]1CN[C@@]1(F)NCN,8.5 ± 0.6